Calculated start, saddle point and product (gas phase, electronic energies; from a machine-learned potential, ±1.5 kJ/mol)

CC(S)C(=C=S)CSS → CC(S)C1(C=S)CS1=S

Reactant (Å):
C 0.505 1.221 1.787
C 0.591 0.707 0.357
S 0.028 1.971 -0.842
C -0.105 -0.622 0.160
C -1.352 -0.784 0.543
S -2.834 -0.935 0.995
C 0.615 -1.731 -0.548
S 1.101 -1.284 -2.248
S -0.709 -1.018 -3.141
H 0.922 0.485 2.475
H -0.534 1.397 2.070
H 1.050 2.157 1.887
H 1.637 0.564 0.079
H -1.201 2.098 -0.324
H 1.564 -1.951 -0.052
H 0.015 -2.637 -0.576
H -0.907 0.252 -2.738

Transition state (Å), 124 kJ/mol above it:
C 0.397 0.887 1.895
C 0.682 0.803 0.398
S 0.325 2.372 -0.452
C -0.020 -0.408 -0.178
C -1.369 -0.367 -0.447
S -2.793 -0.000 0.208
C 0.796 -1.556 -0.640
S 0.892 -1.163 -2.438
S -0.943 -1.701 -2.958
H 0.715 -0.026 2.398
H -0.673 1.013 2.064
H 0.921 1.737 2.327
H 1.753 0.675 0.231
H -0.964 2.439 -0.094
H 1.803 -1.535 -0.230
H 0.336 -2.533 -0.533
H -1.472 -0.745 -1.667

Product (Å), at 55 kJ/mol:
C 0.580 0.832 1.727
C 0.659 0.837 0.202
S 0.264 2.451 -0.530
C -0.094 -0.327 -0.412
C -1.552 -0.413 -0.485
S -2.628 0.483 0.330
C 0.645 -1.630 -0.405
S 0.743 -0.881 -2.056
S -0.425 -1.833 -3.285
H 0.867 -0.146 2.120
H -0.431 1.052 2.060
H 1.255 1.583 2.129
H 1.707 0.705 -0.082
H -0.947 2.565 0.029
H 1.576 -1.661 0.146
H 0.070 -2.547 -0.424
H -1.903 -1.175 -1.183

Changing bonds at start, saddle and product (Å; atoms numbered as listed): S9-H17 1.35, 1.69, 2.65; C4-S8 2.77, 2.55, 1.93; C5-H17 3.47, 1.28, 1.09


CN1CC1Cl → C=NCCCl

Reactant (Å):
C -0.430 0.597 -1.252
N -0.641 -0.070 0.024
C 0.244 0.348 1.114
C 0.418 -0.945 0.428
Cl -0.026 -2.452 1.207
H -0.799 -0.043 -2.050
H 0.624 0.829 -1.440
H -0.997 1.525 -1.259
H 0.974 1.122 0.907
H -0.211 0.364 2.093
H 1.258 -1.084 -0.239

Transition state (Å), 252 kJ/mol above it:
C -0.213 0.821 -1.222
N -1.122 0.163 -0.431
C -0.432 0.044 0.825
C 0.691 -0.894 0.379
Cl 1.619 -1.658 1.621
H -0.435 0.853 -2.283
H 0.796 0.159 -0.940
H 0.180 1.768 -0.827
H -0.024 0.982 1.222
H -1.045 -0.444 1.583
H 0.403 -1.602 -0.393

Product (Å), at -64 kJ/mol:
C -0.792 1.360 -1.245
N -0.824 0.179 -0.786
C -0.187 -0.040 0.501
C 0.838 -1.144 0.338
Cl 1.603 -1.510 1.906
H -1.248 1.564 -2.206
H 1.629 -0.848 -0.346
H -0.322 2.192 -0.713
H 0.293 0.863 0.896
H -0.948 -0.366 1.210
H 0.372 -2.055 -0.023

Changing bonds at start, saddle and product (Å; atoms numbered as listed): C1-H7 1.10, 1.24, 3.40; N2-C4 1.43, 2.25, 2.40; C4-H7 2.58, 1.69, 1.09


COCC(C)OC(C)=O → C/C=C\OC.CC(=O)O (loss of acetic acid)

Reactant (Å):
C 2.869 -1.305 -0.695
C 1.704 -1.133 0.233
O 1.771 -1.112 1.437
O 0.557 -1.012 -0.455
C -0.645 -0.848 0.326
C -1.789 -1.285 -0.557
C -0.770 0.583 0.801
O -0.992 1.435 -0.297
C -1.018 2.784 0.104
H 2.844 -0.541 -1.468
H 2.794 -2.274 -1.187
H 3.792 -1.251 -0.131
H -0.561 -1.481 1.210
H -1.832 -0.669 -1.451
H -1.666 -2.327 -0.844
H -2.730 -1.180 -0.018
H 0.138 0.873 1.338
H -1.610 0.642 1.506
H -0.066 3.077 0.557
H -1.818 2.966 0.828
H -1.194 3.386 -0.782

Transition state (Å), 220 kJ/mol above it:
C 2.856 -0.902 -0.691
C 1.598 -0.843 0.134
O 1.514 0.071 1.017
O 0.680 -1.672 -0.089
C -1.221 -0.999 0.409
C -1.731 -1.291 -0.951
C -1.084 0.299 0.914
O -1.386 1.334 0.028
C -0.798 2.557 0.432
H 2.853 -0.067 -1.390
H 2.905 -1.836 -1.243
H 3.722 -0.792 -0.044
H -1.247 -1.791 1.143
H -1.371 -0.556 -1.663
H -1.463 -2.292 -1.269
H -2.821 -1.203 -0.909
H 0.181 0.222 1.105
H -1.443 0.449 1.936
H 0.289 2.471 0.486
H -1.179 2.868 1.410
H -1.073 3.300 -0.309

Product (Å), at 35 kJ/mol:
C 3.227 -1.173 -1.009
C 1.817 -1.332 -0.528
O 1.358 -0.206 0.045
O 1.155 -2.335 -0.625
C -1.785 -0.676 0.739
C -2.099 -1.061 -0.672
C -1.497 0.563 1.147
O -1.480 1.623 0.294
C -0.750 2.736 0.786
H 3.300 -0.309 -1.666
H 3.535 -2.072 -1.531
H 3.880 -0.996 -0.157
H -1.806 -1.440 1.504
H -1.971 -0.213 -1.341
H -1.445 -1.869 -0.999
H -3.128 -1.410 -0.756
H 0.447 -0.378 0.343
H -1.277 0.791 2.184
H 0.306 2.486 0.903
H -1.154 3.073 1.743
H -0.855 3.528 0.052

Changing bonds at start, saddle and product (Å; atoms numbered as listed): O4-C5 1.44, 2.08, 3.64; C7-H17 1.09, 1.28, 2.30; O3-H17 2.57, 1.34, 0.97